Isomers by computed energy, kJ/mol (electronic energies, gas phase; best shapes found; from a machine-learned potential)

isomer,energy
C[C@H]1[C@H](/C=C/Cl)[C@]1(Cl)C=O,0
CC(/C=C\CCl)C(Cl)=C=O,12 ± 3
CC(C=C=CCl)/C(Cl)=C\O,78 ± 3

isomer,energy
C/[O+]=C/c1ccncc1,0
C=[O+]Cc1ccncc1,66 ± 3
C1=[N+]=CC2COCC2=C1,89 ± 3
C=C1CC=[N+]=CC1C=O,120 ± 3

isomer,energy
CCP(=[NH2+])=C([O-])CSC,0
CCP(N)/C(O)=C/SC,19 ± 3
CSCC1(O)CCP1N,33 ± 3

isomer,energy
CC(=N)/C=C\C[SiH3],0
CC(=N)/C=C(\C)[SiH3],6 ± 2
C=C([SiH3])/C=C(/C)N,7 ± 2
CC(=[SiH2])/C=C(/C)N,86 ± 2

isomer,energy
NC(=O)C1=CCC[Si]1(F)F,0
N=C(O)C1=CCC[Si]1(F)F,48 ± 3
NC1CC[Si](F)(F)C1=C=O,73 ± 3
N[Si](F)(F)CCC=C=C=O,121 ± 3

isomer,energy
CC1OCN(C#N)CN1C=O,0
CC1(C=O)NCN(C#N)CO1,44 ± 3
C[C@]12OCN(C#N)CN1[C@@H]2O,130 ± 3

isomer,energy
CC(=C=CS)CC#CCN,0
CC(=C=CS)C/C=C1\CN1,32 ± 3
CC(CC#CCN)C1=CS1,61 ± 3

isomer,energy
C=CCc1cnc[nH]1,0
c1ncc(C2CC2)[nH]1,24 ± 2
C=C/C=C1\CN=CN1,59 ± 2
C1=NCN=C1C1CC1,77 ± 2
C1=NC=NC1C1CC1,100 ± 2
[c-]1[nH]c(C2CC2)c[nH+]1,132 ± 2
C1=NC2CCC=C1N2,199 ± 2

isomer,energy
CC(N)/C=N/O,0
CC(N)/C=N\O,2 ± 2
CC(=N)CNO,21 ± 2
CC(N)CN=O,64 ± 2
CN([O-])CC=[NH2+],207 ± 9

isomer,energy
C=C1CCNC1(P)CC,0
C=NC(P)(CC)C(=C)C,68 ± 3
C=C1[CH-]C[NH2+]C1(P)CC,224 ± 3